Calculated barriers (electronic energies, gas phase; closed-shell steps only)

CCP(C)[C@@]1(C#CN)O[C@@H]1C

| product | barrier (kcal/mol) |
|---|---|
| CCP(C)C(C#CN)C(C)=O | 40.8 ± 2.1 |
| C=COC(=C=CN)P(C)CC | 45.7 ± 0.8 |
| C=PCC.CC1OC1=C=CN | 47.1 ± 0.8 |
| CCP(C)C(=C=C=N)C(C)O | 53.3 ± 0.8 |
| CCP1CC(N)=C[C@@]12O[C@@H]2C | 63.7 ± 0.8 |
| C=CC(O)(C#CN)P(C)CC | 64.3 ± 0.8 |
| CCP(C)[C@@]1(C=C=N)O[C@@H]1C | 74.9 ± 0.8 |

CCO/C=C(/C)C=O

| product | barrier (kcal/mol) |
|---|---|
| C=C.CC(C=O)C=O | 49.7 ± 0.3 |
| CC.CC(=C=O)C=O | 69.1 ± 0.3 |
| C=COC/C(C)=C\O | 77.8 ± 0.4 |
| C=C=COCC.[C-]#[O+].[H][H] | 93.3 ± 0.3 |
| C[C@@H](C=O)[C@H]1CCO1 | 96.3 ± 0.4 |

OCC1(O)CCNC1

| product | barrier (kcal/mol) |
|---|---|
| O.OCC1=CCNC1 | 70.7 ± 0.6 |
| O.O=C1CCCNC1 | 73.1 ± 0.6 |
| O.O/C=C1\CCNC1 | 75.2 ± 0.6 |
| O.OCC1=CNCC1 | 78.5 ± 0.6 |
| CNCCC(=O)CO | 79.9 ± 0.6 |
| CCNCC(=O)CO | 83.8 ± 0.6 |